Calculated barriers (gas phase, electronic energies; closed-shell steps only)

product, barrier (kcal/mol)

CCC(F)CP(C)OC
C/C=C\CP(C)OC.F	61.1 ± 0.6  (loss of hydrogen fluoride)
C/C=C/CP(C)OC.F	62.1 ± 0.6  (loss of hydrogen fluoride)
C=PCC(F)CC.CO	63.0 ± 0.6  (loss of methanol)
CP(C)CC(=O)CC(C)(C)C
C.C/P=C/C(=O)CC(C)(C)C	81.3 ± 2.1  (loss of methane)